Computed reactions, easiest found (gas phase, electronic energies; relative to separate molecules; from a machine-learned potential, ±1 kcal/mol)

**N#C/C=C\[SiH3].Nc1ccccc1**

| product | reaction energy (kcal/mol) | barrier (kcal/mol) |
|---|---|---|
| N#C[C@@H](C[SiH3])[C@@H]1C=CC=CC1=N | 2.1 | 36.5 |
| N[C@@]12C=CC=C[C@@H]1N=C=C[C@@H]2[SiH3] | 55.3 | 65.9 |
| N[C@@]12C=CC=C[C@@H]1N=C=C[C@H]2[SiH3] | 54.7 | 66.7 |

**N#C/C=C/B(O)O.Nc1ccccc1**

| product | reaction energy (kcal/mol) | barrier (kcal/mol) |
|---|---|---|
| N#C[C@@H]1[C@@H](B(O)O)[C@H]2C=C[C@@H]1C(N)=C2 | 5.4 | 33.5 |
| N=C1C=CC=CC1C(=N)/C=C/B(O)O | 22.9 | 43.0 |
| NC1=CC=C[C@@H]2[C@@H](B(O)O)C=C=N[C@H]12 | 48.8 | 57.1 |
| NC1=C[C@@H]2N=C=C[C@H](B(O)O)[C@@H]2C=C1 | 52.0 | 60.5 |
| N#C/C=C/B(O)O[C@@H]1C=CC=C[C@H]1N | 26.6 | 76.4 |